Easiest reactions found, calculated (gas phase, no zero-point energy; products apart, ions in contact; closed-shell steps only; from a machine-learned potential)

reaction, reaction energy, barrier (kJ/mol)
CO[SiH2][SiH3]>>C[OH+][SiH2][SiH2-]  239 ± 2  251 ± 1
CO[SiH2][SiH3]>>CO[SiH]=[SiH2].[H][H]  218 ± 1  286 ± 1
CO[SiH2][SiH3]>>C=O.[SiH3][SiH3]  187 ± 1  317 ± 1
CO[SiH2][SiH3]>>[H][H].[SiH3][SiH]1CO1  192 ± 1  363 ± 2
CO[SiH2][SiH3]>>C.O=[SiH][SiH3]  72 ± 1  376 ± 1
CO[SiH2][SiH3]>>C1O[SiH2][SiH2]1.[H][H]  130 ± 1  382 ± 1
CC#C/C=[N+](/C)[O-]>>CC1=C=CN(C)O1  34 ± 2  77 ± 2
CC#C/C=[N+](/C)[O-]>>C/N=C\C(C)=C=O  -206 ± 2  324 ± 2
CNC(O)(OCBr)C(=O)OC>>CNC(=O)OCBr.CO.[C-]#[O+]  23 ± 3  219 ± 3
CNC(O)(OCBr)C(=O)OC>>C/N=C(/OCBr)C(=O)OC.O  63 ± 3  265 ± 3
C=CCO[SiH3]>>C=CC.O=[SiH2]  96 ± 2  208 ± 1
C=CCO[SiH3]>>C1CO[SiH2]C1  -106 ± 1  239 ± 1
C=CCO[SiH3]>>[SiH3]CC1CO1  128 ± 1  254 ± 2
C=CCO[SiH3]>>C1=C[SiH2]OC1.[H][H]  32 ± 1  293 ± 2
C=CCO[SiH3]>>C/C=C/O[SiH3]  -21 ± 1  318 ± 2
C#C/N=N/C(=S)COC(C)C>>C#C/N=N/C(=C)S.CC(C)=O  -15 ± 3  148 ± 3
C#C/N=N/C(=S)COC(C)C>>C#CN/N=C1/SC1OC(C)C  1 ± 3  184 ± 9
C#C/N=N/C(=S)COC(C)C>>C#C[N-]N(C#[S+])COC(C)C  101 ± 3  200 ± 3
C#C/N=N/C(=S)COC(C)C>>C#C/N=N/C(S)=C\OC(C)C  -26 ± 3  213 ± 4
C#C/N=N/C(=S)COC(C)C>>CC(C)OCC12N=[N+]1[C-]=CS2  159 ± 3  240 ± 3
C#C/N=N/C(=S)COC(C)C>>CC(C)OCC(=S)/N=C/C#N  -266 ± 3  320 ± 9
CC(=O)/C(SC(C)Br)=C(/N)O>>C/C(O)=C(\SC(C)Br)C(N)=O  -16 ± 3  2 ± 3
CC(=O)/C(SC(C)Br)=C(/N)O>>CC(=O)/C(SC(C)Br)=C(/[NH3+])[O-]  105 ± 3  228 ± 3
CC(=O)/C(SC(C)Br)=C(/N)O>>CC(=O)C(=S)C(=N)O.CCBr  163 ± 3  271 ± 3
CC(=O)/C(SC(C)Br)=C(/N)O>>CC(=O)C(=C=N)SC(C)Br.O  176 ± 3  324 ± 3
CC(=O)/C(SC(C)Br)=C(/N)O>>C/C(O)=C1\S[C@H](Br)C[C@]1(N)O  63 ± 3  377 ± 3
COCC1=CCCC(S)C1>>C=C1CCCC(S)C1.C=O  41 ± 3  208 ± 3
COCC1=CCCC(S)C1>>COC[C@H]1C[C@H]2CC[C@@H]1S2  -31 ± 3  251 ± 9
COCC1=CCCC(S)C1>>COCC1=CCCC=C1.S  83 ± 3  302 ± 3
COCC1=CCCC(S)C1>>C=C1C=CCC(S)C1.CO  52 ± 3  368 ± 3
COCCC#[N+]C(C)(C)C>>C.CC(C)(C)[N+]#CCC=O  44 ± 3  400 ± 9
COCCC#[N+]C(C)(C)C>>COCCC1=[N+](C)C1(C)C  109 ± 3  434 ± 9
C=C=C(C)C(O)C#CCN>>CC#CC.NCC#CC=O  49 ± 3  171 ± 3
C=C=C(C)C(O)C#CCN>>C=C=C(C)C=C=C=CN.O  32 ± 3  297 ± 3
C=C=C(C)C(O)C#CCN>>C#CCN.C=C=C(C)C=O  40 ± 3  316 ± 3
COCC1(OC)CCN1>>CO.COCC1=CCN1  117 ± 3  282 ± 3
COCC1(OC)CCN1>>C=C(COC)OC.C=N  78 ± 3  289 ± 9
CC#CC(N)(CC)OCC>>CC=C=C(N)CC.CC=O  33 ± 3  182 ± 3
CC#CC(N)(CC)OCC>>C=C.CC#CC(N)(O)CC  73 ± 3  292 ± 3
CC#CC(N)(CC)OCC>>C/C=C1/NC1(CC)OCC  37 ± 3  391 ± 3
CC#CC(N)(CC)OCC>>CC.CC#CC(=N)OCC  34 ± 3  424 ± 3
CC#C[SiH2]OCCCl>>C=CO[SiH2]C#CC.Cl  69 ± 2  262 ± 2
CC#C[SiH2]OCCCl>>CC#C[SiH2]OC(C)Cl  -24 ± 2  280 ± 2
CC#C[SiH2]OCCCl>>C=CCl.CC#C[SiH2]O  62 ± 2  299 ± 2
CC#C[SiH2]OCCCl>>CC=C=[SiH2].O=CCCl  297 ± 2  321 ± 2
CC#C[SiH2]OCCCl>>CC1=C[SiH2]OC1CCl  -102 ± 2  326 ± 9
CC#C[SiH2]OCCCl>>CC#C[SiH3].O=CCCl  195 ± 2  329 ± 2